Calculated barriers (electronic energies, gas phase; relative to separate molecules; closed-shell steps only)

**FC(F)(F)N1C=CNC=C1**
- FC(F)(F)N1[C@@H]2C=[NH+][CH-][C@@H]21: activation energy 36.8 ± 1.2 kcal/mol  (ring closure (ring of 3))
- FC(F)(F)N1[C]CNC=C1: activation energy 61.9 ± 0.7 kcal/mol  ([1,2] hydrogen shift)
- FC(F)(F)[N+]1=CCN=C[CH-]1: activation energy 76.4 ± 2.3 kcal/mol  ([1,2] hydrogen shift)
- C#C.N=C/C=N/C(F)(F)F: activation energy 78.6 ± 0.9 kcal/mol  (retro-[4+2] cycloaddition)

---

**CN/C(C)=N\N.CN1CSC1=O**
- C/C(=N/N)N(C)C(=O)N(C)CS: activation energy 23.4 ± 0.9 kcal/mol
- C/C(=N/N)N(C)SCN(C)C=O: activation energy 71.6 ± 2.2 kcal/mol

---

**COC1CCN(C)C1**
- CN1C=CCC1.CO: activation energy 71.1 ± 0.6 kcal/mol  (loss of methanol)
- C.C[N+]1=CCC([O-])C1: activation energy 88.0 ± 0.6 kcal/mol  (loss of methane)